Computed reactions and their energies (gas phase, no zero-point energy; relative to separate molecules; closed-shell steps only; ±4 kJ/mol)

B[C@H]1C[CH2:2][C@@H:3]1C.CN(C(O)=S)[SH:1]>>B[C@@H](C[CH3:2])[C@@H:3](C)[S:1]N(C)C(O)=S
broken S1–H4, C2–C3; formed S1–C3, H4–C2
ΔE -134 kJ/mol